Calculated reactions (gas phase, electronic energies; reactants and products apart; closed-shell steps only; machine-learned potential)

C1NSCC1[SH:3].O=C(C=[NH:2])[N+]#[C-:1] → [O-]/C(=C/[NH2:2])N=[C:1]=[S+:3]C1CNSC1 (addition): broken S3–H4; formed C1–S3, N2–H4; barrier 30.9 ± 0.9 kcal/mol; energy change +10.2 ± 2.2 kcal/mol

* * *

CCS[C:1](=C=[O:2])[CH2:3][OH:4] → CCS[C:1]#C[OH:2].[CH2:3]=[O:4] (loss of formaldehyde): broken C1–C3, O4–H5; formed O2–H5; barrier 53.1 ± 0.6 kcal/mol; energy change +51.1 ± 0.6 kcal/mol

O=[C:4]=C(CO)[S:3][CH2:2][CH3:1] → O=[CH:4]C(CO)=[S:3].[CH2:1]=[CH2:2] (loss of ethylene): broken C1–H5, C2–S3; formed C4–H5; barrier 57.0 ± 0.6 kcal/mol; energy change +24.4 ± 0.6 kcal/mol

C[CH2:1][S:2][C:3](=C=[O:4])CO → C[CH:1]=[S:2].OC[C:3]#C[OH:4] (fragmentation): broken C1–H5, S2–C3; formed O4–H5; barrier 65.7 ± 0.6 kcal/mol; energy change +54.8 ± 0.6 kcal/mol

CCS[C:1](C[OH:3])=[C:2]=O → CCS[CH:1]1C[O:3][C:2]1=O (rearrangement): broken O3–H4; formed C1–H4, C2–O3; barrier 66.1 ± 0.6 kcal/mol; energy change -13.3 ± 0.6 kcal/mol

CCSC(C[OH:3])=[C:1]=[O:2] → CCSC1=[C:1]([OH:2])[O:3]C1 (rearrangement): broken O3–H4; formed C1–O3, O2–H4; barrier 72.9 ± 0.6 kcal/mol; energy change +14.1 ± 0.6 kcal/mol

* * *

C[N+]1([CH:2]=[CH2:3])[BH2-]C1O[NH2:1] → C[N+]12[BH2-]C1O[NH:1][CH2:3][CH2:2]2 (rearrangement): broken N1–H4; formed N1–C3, C2–H4; barrier 91.0 ± 0.8 kcal/mol; energy change -10.1 ± 0.6 kcal/mol